Computed reactions and barriers (gas phase, no zero-point energy; products apart; closed-shell steps only; ±0.8 kcal/mol)

reactant: NC(=O)c1ncc[c:1]([C:2](=O)[OH:3])n1
product: NC(=O)c1ncc[cH:1]n1.O=[C:2]=[O:3]
bonds: broken C1–C2, O3–H4; formed C1–H4
barrier: 82 kcal/mol
reaction energy: -2 kcal/mol